Computed reactions and their energies (gas phase, electronic energies; products apart; closed-shell steps only; ±0.6 kcal/mol)

From CCN(N)/C(C)=C\N

| product | reaction energy (kcal/mol) |
|---|---|
| C/C(CN)=N/N.C=C | +13.8 |
| C/C(=C/N)NN.C=C | +22.6 |


From N[C@@H]1C=NCC[C@@H]1F

| product | reaction energy (kcal/mol) |
|---|---|
| FC1C=CN=CC1.N | +13.6 |
| F.NC1C=CCN=C1 | +13.4 |
| C=CF.C=N/C=C/N | +42.7 |
| N/C=C/CC/N=C\F | +12.2 |
| [NH3+][C@@H]1[C-]=NCC[C@@H]1F | +71.7 |
| C=NCCC(F)C=N | +19.7 |


From ONC1CCOC1=S

| product | reaction energy (kcal/mol) |
|---|---|
| N=CCCOC(O)=S | -33.0 |
| N=O.SC1=CCCO1 | +44.0 |
| N=C1CCOC1=S.O | -26.8 |
| C=CC(NO)C(=O)S | +8.4 |
| OC1NCCOC1=S | -26.6 |
| CCOC(=S)/C=N\O | +7.3 |
| CCOC(=S)/C=N/O | +3.6 |